Calculated reactions (electronic energies, gas phase; relative to the pair in contact; machine-learned potential)

From C[S-].OCCCCl

| product | barrier (kJ/mol) | kind |
|---|---|---|
| CSCCCO.[Cl-] | 52 ± 2 | substitution at carbon |
| C=CCO.CS.[Cl-] | 98 ± 2 | loss of chloride |
| C=C.C=O.CS.[Cl-] | 184 ± 2 |  |
| C=S.CCCO.[Cl-] | 219 ± 9 | loss of chloride |

---

From C[S-].ClCc1cccs1

| product | barrier (kJ/mol) | kind |
|---|---|---|
| CSCc1cccs1.[Cl-] | 36 ± 3 | substitution at carbon |
| C=C1C=CC(SC)S1.[Cl-] | 75 ± 3 |  |
| C=C1SC=CC1SC.[Cl-] | 81 ± 3 |  |
| CS/C(=C/C=C\[S-])CCl | 146 ± 3 |  |

---

From CN(C)CCl.C[S-]

| product | barrier (kJ/mol) | kind |
|---|---|---|
| CSCN(C)C.[Cl-] | 10 ± 2 | substitution at carbon |
| C=NCC.CS.[Cl-] | 307 ± 9 | loss of chloride |

---

From C[S-].N#Cc1ccc(CCl)cc1

| product | barrier (kJ/mol) | kind |
|---|---|---|
| CSCc1ccc(C#N)cc1.[Cl-] | 13 ± 4 | substitution at carbon |
| CSC1C=C(CCl)[CH-]C=C1C#N | 51 ± 4 | addition |
| CS.N#Cc1ccc([CH-]Cl)cc1 | 53 ± 4 | hydrogen transfer between molecules |
| CSC1C=C(CCl)C=C[C-]1C#N | 55 ± 4 | addition |
| C=C1C=CC(C#N)(SC)C=C1.[Cl-] | 77 ± 4 |  |

---

From C[S-].ClCCCl

| product | barrier (kJ/mol) | kind |
|---|---|---|
| CSCCCl.[Cl-] | 47 ± 2 | substitution at carbon |
| C=CCl.CS.[Cl-] | 82 ± 2 | loss of chloride |

---

From C[S-].OCCl

| product | barrier (kJ/mol) | kind |
|---|---|---|
| C=O.CS.[Cl-] | 15 ± 1 | loss of chloride |

---

From C=[NH2+].COCCl

| product | barrier (kJ/mol) | kind |
|---|---|---|
| COC[NH2+]CCl | 103 ± 2 |  |
| C[NH2+]COCCl | 223 ± 2 |  |
| C=[NH+]CCl.CO | 286 ± 2 |  |
| C=[NH+]C.OCCl | 305 ± 2 |  |
| COC(Cl)C=[NH2+].[H][H] | 328 ± 2 |  |
| C.[NH2+]=COCCl | 329 ± 2 |  |

---

From C=CCCCl.C=[NH2+]

| product | barrier (kJ/mol) | kind |
|---|---|---|
| [NH3+]CC/C=C/CCl | 33 ± 2 | addition |
| CC(C=[NH2+])CCCl | 92 ± 2 | addition |
| C=[NH+]C(C)CCCl | 115 ± 2 | addition |
| C[NH2+]C[C@@H]1C[C@@H]1Cl | 187 ± 2 |  |
| [NH2+]=CCCCCCl | 258 ± 2 | addition |